Computed reactions and their energies (gas phase, no zero-point energy; relative to separate molecules; machine-learned potential, ±0.8 kcal/mol)

C#C/C(C)=C/F.C[C@H]1NC[C@@H]1Cl

| product | reaction energy (kcal/mol) |
|---|---|
| C#C[C@@H](C)[C@H](F)N1C[C@H](Cl)[C@H]1C | -27 |